Isomers, calculated energies in kcal/mol (gas phase, electronic energies; best shapes found; machine-learned potential)

CC1=NCC(=O)O1  0.0
[C-]#[N+]C(C)C(=O)O  22.0 ± 0.5
CC1=NC1C(=O)O  31.3 ± 0.5
CC#[N+]/C=C(\[O-])O  40.9 ± 0.5
CC#[N+]/C=C(/[O-])O  41.4 ± 0.5

CC1=CC=C(C)SC1  0.0
CC1=CSC(C)C=C1  2.1 ± 0.6
C=C1C=CC(C)CS1  4.2 ± 0.6
CC1=C[C@@H]2C[C@@H]2CS1  11.8 ± 0.6
CC1=C[C@@H]2C[C@@H]2SC1  15.8 ± 0.6
C=C(C)/C=C\C(C)=S  24.2 ± 0.6
CC1=CCC(C)=[S+][CH-]1  30.1 ± 0.6
C[C-]1C=CC(C)C=[S+]1  30.4 ± 0.6

C=C(C)C(CC)OC  0.0
CC/C=C(/C)COC  3.3 ± 0.3
CCCC1(C)COC1  3.5 ± 0.3

C=C=C(Cl)OC#CCl  0.0
ClC#COC#CCCl  10.2 ± 0.6
ClCC1=C=[O+][C-]=C1Cl  18.9 ± 2.1
ClC=C=C=[O+]/[C-]=C/Cl  36.8 ± 2.1

CCC(N)C(C)=S  0.0
CC[C@@H]1N[C@]1(C)S  13.4 ± 0.5
C[CH-]C([NH3+])C(C)=S  66.2 ± 0.5

C#CC(=N)CCC(=O)C(=C)C  0.0
C=C(C)[C@@]1(O)CCC2=[N+]3[CH-][C@@]231  71.6 ± 0.8
C=C(C)C(=O)CCC1=C=CN1  82.1 ± 2.2
C=C(C)C(=O)CCC1=C2[CH-][NH+]21  94.8 ± 0.8